Calculated reactions, lowest barriers found (electronic energies, gas phase; reactants and products apart; closed-shell steps only; from a machine-learned potential)

reactant: C=CC/C=C\C(C)=O.c1ccoc1
product: C=CC[C@H]1C=C(C)O[C@H]2OC=C[C@H]21
reaction energy: -53 ± 2 kJ/mol
barrier: 142 ± 2 kJ/mol

reactant: C=CC/C=C\C(C)=O.c1ccoc1
product: C=CCCC(C(C)=O)c1ccco1
reaction energy: -113 ± 2 kJ/mol
barrier: 387 ± 3 kJ/mol

reactant: CC/C=C/C(C)=O.c1ccoc1
product: CC[C@H]1[C@H](C(C)=O)[C@@H]2C=C[C@H]1O2
reaction energy: -42 ± 2 kJ/mol
barrier: 81 ± 2 kJ/mol

reactant: CC/C=C/C(C)=O.c1ccoc1
product: CC[C@H]1C=C(C)O[C@H]2OC=C[C@H]21
reaction energy: -43 ± 2 kJ/mol
barrier: 129 ± 2 kJ/mol

reactant: CC/C=C/C(C)=O.c1ccoc1
product: CCC(/C=C(/C)O)c1ccco1
reaction energy: -64 ± 2 kJ/mol
barrier: 140 ± 2 kJ/mol

reactant: CC/C=C/C(C)=O.c1ccoc1
product: C=C(/C=C/CC)OC1C=COC1
reaction energy: 52 ± 2 kJ/mol
barrier: 201 ± 2 kJ/mol

reactant: C=CC(=O)CC.NN
product: CC/C(O)=C/CNN
reaction energy: -55 ± 2 kJ/mol
barrier: 69 ± 2 kJ/mol

reactant: C=CC(=O)CC.NN
product: C=CC(O)(CC)NN
reaction energy: -44 ± 2 kJ/mol
barrier: 141 ± 2 kJ/mol

reactant: C=CC(=O)CC.NN
product: CCC(=O)C(C)NN
reaction energy: -98 ± 2 kJ/mol
barrier: 199 ± 3 kJ/mol

reactant: C=CC(=O)CC.NN
product: C=C.CCC(=O)NN
reaction energy: -52 ± 2 kJ/mol
barrier: 253 ± 2 kJ/mol

reactant: C#CCC(=O)C=C.NN
product: C#CC/C(O)=C/CNN
reaction energy: -63 ± 3 kJ/mol
barrier: 60 ± 3 kJ/mol

reactant: C=CC(=O)CN(C)C.NN
product: CN(C)CC(=O)CCNN
reaction energy: -83 ± 3 kJ/mol
barrier: 178 ± 3 kJ/mol

reactant: C=CC(=O)CN(C)C.NN
product: CC(NN)C(=O)CN(C)C
reaction energy: -94 ± 3 kJ/mol
barrier: 200 ± 3 kJ/mol

reactant: C=CC(=O)CN(C)C.NN
product: C=C.CN(C)CC(=O)NN
reaction energy: -65 ± 3 kJ/mol
barrier: 263 ± 3 kJ/mol

reactant: C=CC(=O)CN(C)C.NN
product: C=CC(=O)NN.CN(C)C
reaction energy: -65 ± 3 kJ/mol
barrier: 311 ± 3 kJ/mol

reactant: C=CC(=O)CCC#N.NN
product: N#CCC/C(O)=C/CNN
reaction energy: -58 ± 3 kJ/mol
barrier: 70 ± 3 kJ/mol

reactant: C=CC(=O)CCC#N.NN
product: C=CC(O)(CCC#N)NN
reaction energy: -51 ± 3 kJ/mol
barrier: 141 ± 3 kJ/mol

reactant: C=C(C)/C=C/C(C)=O.NN
product: C=C(C)C(/C=C(/C)O)NN
reaction energy: -40 ± 3 kJ/mol
barrier: 83 ± 3 kJ/mol

reactant: C=C(C)/C=C/C(C)=O.NN
product: CC(=O)/C=C/C(C)(C)NN
reaction energy: -70 ± 3 kJ/mol
barrier: 177 ± 9 kJ/mol

reactant: C=C(C)/C=C/C(C)=O.NN
product: C=C(C)C(CC(C)=O)NN
reaction energy: -64 ± 3 kJ/mol
barrier: 296 ± 3 kJ/mol

reactant: C=CC(=O)Cc1ccccc1.NN
product: C=CC(O)(Cc1ccccc1)NN
reaction energy: -52 ± 4 kJ/mol
barrier: 121 ± 4 kJ/mol

reactant: CC(=O)/C=C/C1CC1.NN
product: CC(O)(/C=C/C1CC1)NN
reaction energy: -43 ± 3 kJ/mol
barrier: 144 ± 3 kJ/mol

reactant: CC(=O)/C=C/C1CC1.NN
product: CC(=O)CC(NN)C1CC1
reaction energy: -82 ± 3 kJ/mol
barrier: 170 ± 3 kJ/mol

reactant: CC(=O)/C=C/C1CC1.NN
product: C.NNC(=O)/C=C/C1CC1
reaction energy: -80 ± 3 kJ/mol
barrier: 306 ± 3 kJ/mol

reactant: CC(=O)/C=C/C1CC1.NN
product: CC(=O)C(CC1CC1)NN
reaction energy: -75 ± 3 kJ/mol
barrier: 332 ± 9 kJ/mol

reactant: C=CC(=O)CCOC.NN
product: C=CC(O)(CCOC)NN
reaction energy: -40 ± 3 kJ/mol
barrier: 134 ± 3 kJ/mol

reactant: C=CC(=O)CCOC.NN
product: COCCC(=O)C(C)NN
reaction energy: -97 ± 3 kJ/mol
barrier: 201 ± 9 kJ/mol

reactant: C=CC(=O)CCOC.NN
product: COCC/C(O)=C\CNN
reaction energy: -39 ± 3 kJ/mol
barrier: 226 ± 3 kJ/mol

reactant: C=CC(=O)CCOC.NN
product: C=CC(=O)NN.CCOC
reaction energy: -65 ± 3 kJ/mol
barrier: 283 ± 3 kJ/mol

reactant: C=CCC(=O)C=C.NN
product: C=CC(=O)CC(C)NN
reaction energy: -102 ± 3 kJ/mol
barrier: 201 ± 3 kJ/mol

reactant: C=CCC(=O)C=C.NN
product: C=CC(=O)CCCNN
reaction energy: -87 ± 3 kJ/mol
barrier: 224 ± 3 kJ/mol

reactant: C=CCC(=O)C=C.NN
product: C=C.C=CCC(=O)NN
reaction energy: -56 ± 3 kJ/mol
barrier: 272 ± 3 kJ/mol

reactant: CC(=O)/C=C\CC(C)=O.[N-]=[N+]=N
product: CC(=O)C[C@H]1NN=N[C@H]1C(C)=O
reaction energy: -104 ± 4 kJ/mol
barrier: 73 ± 4 kJ/mol

reactant: CC(=O)/C=C\CC(C)=O.[N-]=[N+]=N
product: CC(=O)CCC(N=[N+]=[N-])C(C)=O
reaction energy: -75 ± 4 kJ/mol
barrier: 124 ± 4 kJ/mol

reactant: CC(=O)/C=C\CC(C)=O.[N-]=[N+]=N
product: CC(=O)CC(/C=N/N=N)C(C)=O
reaction energy: -34 ± 4 kJ/mol
barrier: 244 ± 4 kJ/mol

reactant: CC(=O)/C=C\CC(C)=O.[N-]=[N+]=N
product: C=CC(C(C)=O)[N+](=N)/N=C(/C)[O-]
reaction energy: 12 ± 4 kJ/mol
barrier: 272 ± 4 kJ/mol